Loss of methane, calculated (gas phase, electronic energies; closed-shell steps only; from a machine-learned potential)

(barrier; kJ/mol)
- C[SiH2]CCN(C)C → C.CN1CC[SiH2]C1: 361 ± 2
- C/C=C(/C)C(C)(C)N → C.C=C/C(C)=C(/C)N: 314 ± 2
- C[SiH2]CCN(C)C → C.CN(C)CC=[SiH2]: 405 ± 2
- C[N+](C)=CC(O)C(C)(C)C → C.C/N=C/C(=[OH+])C(C)(C)C: 326 ± 3
- CCC(C)(C)[Si](C)(C)CO → C.CCC(C)(C)/[Si](C)=C/O: 404 ± 3
- CSC1(C)CC(C)(C)[SiH2]N1 → C.CSC1=N[SiH2]C(C)(C)C1: 421 ± 3
- CCN(C)/C(C)=N\CO → C.CC/N=C(C)/N=C/O: 287 ± 3
- CC(=O)OCCCN → C.NC1CCOC1=O: 431 ± 2
- CC(C)(N)C/C(CN)=N/N → C.C=C(N)C/C(CN)=N/N: 456 ± 9
- CC[Si](C)(N)Br → C.CC[Si](=N)Br: 346 ± 2
- CNC(C)C[SiH2]OC → C.C/N=C/C[SiH2]OC: 353 ± 9
- CC(=O)OCCO → C.O=C1OCCO1: 371 ± 1